Computed reactant, transition state and product (electronic energies, gas phase; from a machine-learned potential, ±0.03 eV)

O=C1OC([O-])=CC1(O)C(F)F → O=C(O)/C=C(\C(=O)[O-])C(F)F

14
reactant, positions in Å
O 0.461 0.157 2.364
C -0.226 0.191 1.370
O -1.551 0.207 1.374
C -2.036 0.171 -0.055
O -3.240 0.130 -0.188
C -0.918 0.194 -0.865
C 0.311 0.250 -0.072
C 1.336 -0.852 -0.272
F 1.712 -0.922 -1.581
F 0.809 -2.064 0.045
H -0.962 0.074 -1.934
H 2.228 -0.697 0.332
O 1.099 1.456 -0.234
H 0.480 2.058 -0.656

14
transition state, 0.97 eV above the reactant
O 0.324 -0.176 2.315
C -0.196 0.115 1.271
O -1.548 0.545 1.233
C -2.050 0.322 -0.028
O -3.195 0.594 -0.302
C -0.996 -0.234 -0.866
C 0.126 -0.276 -0.115
C 1.474 -0.803 -0.445
F 1.776 -0.576 -1.754
F 1.497 -2.166 -0.291
H -1.109 -0.408 -1.921
H 2.242 -0.367 0.181
O 0.882 1.644 0.457
H 0.278 2.139 -0.108

14
product, -1.04 eV relative to the reactant
O 1.887 0.012 1.731
C 0.741 0.305 1.374
O -2.134 1.411 0.751
C -1.990 0.888 -0.435
O -2.832 0.988 -1.313
C -0.745 0.113 -0.755
C 0.358 -0.146 -0.036
C 1.418 -1.013 -0.662
F 1.320 -1.056 -2.027
F 1.264 -2.307 -0.244
H -0.794 -0.292 -1.756
H 2.418 -0.694 -0.395
O -0.128 0.934 2.048
H -1.280 1.207 1.344

Bond lengths, start to saddle to product (Å; atoms in order): C2–O3 1.33, 1.42, 3.14; C7–O13 1.45, 2.14, 2.40; O13–H14 0.96, 0.96, 1.38; C2–O13 2.44, 2.04, 1.27; O3–H14 3.42, 2.77, 1.06


C=CCOC(O)C(=N)N → C=CCO.N=C(N)C=O

19
reactant, positions in Å
C 0.412 -2.691 -2.242
C 0.640 -1.949 -1.160
C 0.221 -0.524 -1.038
O -0.594 -0.405 0.128
C -0.938 0.926 0.426
O -2.057 0.883 1.258
C 0.182 1.631 1.166
N 1.002 2.313 0.460
N 0.230 1.363 2.506
H -0.126 -2.294 -3.092
H 0.758 -3.712 -2.305
H 1.170 -2.363 -0.311
H -0.347 -0.213 -1.921
H 1.090 0.130 -0.942
H -1.130 1.477 -0.501
H -2.647 0.221 0.890
H 1.752 2.699 1.033
H 0.818 1.944 3.074
H -0.638 1.070 2.921

19
transition state, 1.80 eV above the reactant
C -0.302 -2.869 -2.147
C 0.381 -2.099 -1.303
C 0.174 -0.629 -1.204
O -0.152 -0.286 0.158
C -0.633 1.227 0.416
O -1.808 0.868 0.897
C 0.381 1.837 1.355
N 1.379 2.430 0.821
N 0.084 1.618 2.664
H -1.062 -2.453 -2.795
H -0.114 -3.930 -2.219
H 1.136 -2.523 -0.653
H -0.629 -0.296 -1.866
H 1.085 -0.078 -1.437
H -0.572 1.696 -0.571
H -1.248 -0.302 0.503
H 2.019 2.793 1.524
H 0.553 2.156 3.368
H -0.873 1.346 2.836

19
product, +0.30 eV relative to the reactant
C -0.066 -3.120 -2.207
C 0.623 -2.395 -1.328
C 0.422 -0.927 -1.139
O -0.001 -0.620 0.186
C -1.135 1.899 0.511
O -2.202 1.572 0.974
C 0.053 2.214 1.369
N 1.067 2.702 0.760
N -0.129 1.923 2.686
H -0.810 -2.661 -2.846
H 0.093 -4.183 -2.315
H 1.357 -2.866 -0.684
H -0.297 -0.552 -1.873
H 1.356 -0.384 -1.272
H -0.958 2.033 -0.563
H -0.819 -1.096 0.351
H 1.829 2.911 1.404
H 0.492 2.314 3.368
H -1.076 1.740 2.969

Bond lengths, start to saddle to product (Å; atoms in order): O4–C5 1.41, 1.61, 2.78; O6–H16 0.96, 1.36, 3.07; O4–H16 2.28, 1.15, 0.96


OC1(F)NCCO1 → F.O=C1NCCO1 (loss of hydrogen fluoride)

13
reactant, positions in Å
O -0.751 1.872 -1.105
C -0.666 0.676 -0.460
F -1.933 0.076 -0.561
N 0.340 -0.138 -1.021
C 0.669 -1.099 0.025
C 0.609 -0.178 1.232
O -0.393 0.787 0.885
H -1.542 2.316 -0.787
H 0.049 -0.537 -1.900
H 1.659 -1.522 -0.128
H -0.064 -1.906 0.110
H 0.309 -0.676 2.148
H 1.554 0.343 1.382

13
transition state, 0.91 eV above the reactant
O -0.896 1.910 -1.018
C -0.332 0.919 -0.399
F -2.137 0.088 -0.512
N 0.399 -0.035 -0.998
C 0.659 -1.052 0.014
C 0.682 -0.170 1.261
O -0.099 0.990 0.886
H -1.817 1.447 -1.037
H 0.055 -0.315 -1.901
H 1.603 -1.559 -0.156
H -0.165 -1.764 0.046
H 0.210 -0.622 2.125
H 1.680 0.182 1.508

13
product, -0.87 eV relative to the reactant
O -1.264 1.749 -0.447
C -0.500 0.908 -0.016
F -1.939 0.636 -2.633
N -0.019 -0.183 -0.660
C 0.619 -1.089 0.270
C 0.963 -0.100 1.381
O 0.002 0.959 1.232
H -1.804 1.202 -1.883
H -0.479 -0.465 -1.511
H 1.507 -1.548 -0.154
H -0.064 -1.869 0.611
H 0.863 -0.507 2.381
H 1.957 0.323 1.246

Changing bonds at start, saddle and product (Å; atoms numbered as listed): O1–H8 0.96, 1.03, 1.63; C2–F3 1.40, 1.99, 3.00; F3–H8 2.28, 1.49, 0.95